Easiest reactions found, calculated (electronic energies, gas phase; reactants and products apart; closed-shell steps only)

reaction, reaction energy, barrier (kJ/mol)
C=C(C/C(C)=C/C)C(C)C>>C=C1C[C@H](C)[C@@H](C)C[C@@H]1C  -81 ± 2  441 ± 2
C=C(C/C(C)=C/C)C(C)C>>C#CC/C(C)=C/C.CCC  157 ± 2  491 ± 2
C=C(S)NCC.CC1C=CPN1>>CCNC(=S)C[C@H]1CPN[C@@H]1C  -179 ± 4  68 ± 4
C=C(S)NCC.CC1C=CPN1>>CCNC(=S)C[C@H]1C[C@H](C)NP1  -175 ± 4  76 ± 4